Calculated barriers (gas phase, no zero-point energy; closed-shell steps only; from a machine-learned potential)

Start: Clc1ccc(/C=C/CBr)cc1
→ C=C/C=C1/C=CC(Cl)=CC1Br: activation energy 207 ± 9 kJ/mol  ([1,5] shift of a group)

Start: FC(F)(F)c1ccc(/C=C\CBr)cc1
→ FC(F)(F)C1=CC/C(=C\C=C/Br)C=C1: activation energy 228 ± 4 kJ/mol  ([1,5] hydrogen shift)
→ FC(F)(F)C1=C[C@H]2[C@@H](C=C1)[C@@H]2/C=C/Br: activation energy 331 ± 9 kJ/mol

Start: BrC/C=C/Cc1ccccc1
→ BrC[C@H]1[C@@H]2C=C[C@]3(C=C2)C[C@H]13: activation energy 299 ± 3 kJ/mol
→ BrCC/C=C/c1ccccc1: activation energy 327 ± 3 kJ/mol  ([1,3] hydrogen shift)
→ C=C1C=CC(/C=C/CBr)C=C1: activation energy 447 ± 9 kJ/mol  ([1,5] shift of a group)

Start: NC/C=C/CBr
→ C=CC1C[NH2+]1.[Br-]: activation energy 172 ± 2 kJ/mol  (loss of bromide)
→ Br.C=C/C=C\N: activation energy 204 ± 2 kJ/mol  (loss of hydrogen bromide)
→ Br.C=C/C=C/N: activation energy 213 ± 2 kJ/mol  (loss of hydrogen bromide)
→ [NH3+]C/[C-]=C/CBr: activation energy 287 ± 2 kJ/mol  ([1,3] hydrogen shift)
→ C=C/C=C\Br.N: activation energy 316 ± 2 kJ/mol  (loss of ammonia)
→ BrCCC1CN1: activation energy 317 ± 2 kJ/mol
→ N/C=C\C=C/Br.[H][H]: activation energy 385 ± 2 kJ/mol  (loss of hydrogen)

Start: S/C=C\CBr
→ Br.C=CC=S: activation energy 105 ± 2 kJ/mol  (loss of hydrogen bromide)
→ C=CC(S)Br: activation energy 185 ± 8 kJ/mol  ([1,3] shift of a group)
→ S=C/C=C\Br.[H][H]: activation energy 263 ± 2 kJ/mol  (loss of hydrogen)
→ S=CCCBr: activation energy 267 ± 2 kJ/mol  ([1,3] hydrogen shift)

Start: COC(=O)/C=C/CBr
→ Br.C=C=CC(=O)OC: activation energy 256 ± 9 kJ/mol  (loss of hydrogen bromide)
→ COC(O)=C=CCBr: activation energy 314 ± 2 kJ/mol  ([1,3] hydrogen shift)
→ CO/C(O)=C/C=C\Br: activation energy 327 ± 2 kJ/mol  ([1,5] hydrogen shift)
→ CO.O=C=C/C=C/Br: activation energy 380 ± 2 kJ/mol  (loss of methanol)
→ C=O.O[C]/C=C/CBr: activation energy 438 ± 2 kJ/mol  (loss of formaldehyde)

Start: CC(=O)O/C=C/CBr
→ C=CC(Br)OC(C)=O: activation energy 169 ± 2 kJ/mol  ([1,3] shift of a group)
→ Br.C=C=COC(C)=O: activation energy 235 ± 9 kJ/mol  (loss of hydrogen bromide)
→ CC(=O)C(C=O)CBr: activation energy 236 ± 2 kJ/mol  ([1,3] shift of a group)
→ C=C=O.O=CCCBr: activation energy 271 ± 2 kJ/mol  (loss of ketene)
→ C=C=O.O/C=C/CBr: activation energy 297 ± 2 kJ/mol  (loss of ketene)
→ C=C(O)O/C=C/CBr: activation energy 331 ± 2 kJ/mol  ([1,3] hydrogen shift)

Start: OC/C=C\CBr
→ Br.C=C/C=C/O: activation energy 165 ± 2 kJ/mol  (loss of hydrogen bromide)
→ Br.C=C/C=C\O: activation energy 168 ± 2 kJ/mol  (loss of hydrogen bromide)
→ C=CC(Br)CO: activation energy 175 ± 9 kJ/mol  ([1,3] shift of a group)
→ C=C/C=C\Br.O: activation energy 269 ± 2 kJ/mol  (loss of water)
→ C=C/C=C/Br.O: activation energy 271 ± 2 kJ/mol  (loss of water)
→ BrCCC1CO1: activation energy 297 ± 2 kJ/mol
→ C=C=CCBr.O: activation energy 329 ± 2 kJ/mol  (loss of water)

Start: CC/C=C/CBr
→ C=CC(Br)CC: activation energy 184 ± 9 kJ/mol  ([1,3] shift of a group)
→ Br.C=C/C=C/C: activation energy 210 ± 2 kJ/mol  (loss of hydrogen bromide)
→ CCC/C=C/Br: activation energy 331 ± 2 kJ/mol  ([1,3] hydrogen shift)
→ C/C=C/CCBr: activation energy 347 ± 2 kJ/mol  ([1,3] hydrogen shift)
→ BrCCC1CC1: activation energy 358 ± 9 kJ/mol

Start: [SiH3]/C=C/CBr
→ C=CC([SiH3])Br: activation energy 197 ± 9 kJ/mol  ([1,3] shift of a group)
→ Br.C=CC=[SiH2]: activation energy 247 ± 2 kJ/mol  (loss of hydrogen bromide)
→ [SiH3][C@H]1C[C@@H]1Br: activation energy 247 ± 8 kJ/mol
→ [H][H].[SiH2]=C/C=C\Br: activation energy 333 ± 2 kJ/mol  (loss of hydrogen)